Computed reactions and their energies (gas phase, electronic energies; products apart; closed-shell steps only; ±0.6 kcal/mol)

CCOC(CC)[O:1][CH2:2][SH:3]>>CCOC(CC)[OH:1].[CH2:2]=[S:3]
broken O1–C2, S3–H4; formed O1–H4
energy change 17 kcal/mol

CSC[O:1][C:2](C)(CBr)[SH:3]>>CSC[OH:1].C[C:2](CBr)=[S:3]
broken O1–C2, S3–H4; formed O1–H4
energy change 12 kcal/mol

CSC[O:1][C:2](C)(S)[CH2:3]Br>>C/[C:2](S)=[CH:3]\Br.CSC[OH:1]
broken O1–C2, C3–H4; formed O1–H4
energy change 15 kcal/mol

CC(S)(CBr)O[CH2:3][S:2][CH3:1]>>CC(S)(CBr)O[CH3:3].[CH2:1]=[S:2]
broken C1–H4, S2–C3; formed C3–H4
energy change 26 kcal/mol

CS[CH2:1]OC(C)(S)[CH2:2][Br:3]>>CS[CH:1](OC(C)(S)[CH3:2])[Br:3]
broken C1–H4, C2–Br3; formed C1–Br3, C2–H4
energy change -3 kcal/mol

CSCO[C:1](C)([SH:2])[CH2:3]Br>>Br[CH3:3].CSCO[C:1](C)=[S:2]
broken C1–C3, S2–H4; formed C3–H4
energy change 6 kcal/mol

CSCO[C:1](CBr)([CH3:2])[SH:3]>>CSCO[C:1](CBr)=[S:3].[CH4:2]
broken C1–C2, S3–H4; formed C2–H4
energy change 6 kcal/mol

O1C([NH:2][Cl:3])=C([NH2:1])[C@H]2O[C@@H]12>>O1C(=[NH:2])C(=[NH:1])[C@H]2O[C@@H]12.[ClH:3]
broken N1–H4, N2–Cl3; formed Cl3–H4
energy change -24 kcal/mol

NC1=C(NCl)[O:1][C@@H:2]2[O:3][C@H:4]12>>N/C(C(NCl)=[O:1])=[CH:4]/[CH:2]=[O:3]
broken O1–C2, O3–C4
energy change -43 kcal/mol

O=C[C@H]1[C@H](Cl)O[CH2:3][O:2][O:1]1>>O=C[C@@H]([C@H](Cl)O[CH:3]=[O:2])[OH:1]
broken O1–O2, C3–H4; formed O1–H4
energy change -68 kcal/mol

O=C[C@@H:1]1OOCO[C@H:2]1[Cl:3]>>O=C[C:1]1=[CH:2]OCOO1.[ClH:3]
broken C1–H4, C2–Cl3; formed Cl3–H4
energy change 15 kcal/mol

O=C[C@H]1[C@H](Cl)O[CH2:3][O:2][O:1]1>>O=C[C@H]1[C@H](Cl)O[C@H:3]([OH:2])[O:1]1
broken O1–O2, C3–H4; formed O1–C3, O2–H4
energy change -66 kcal/mol

O=C[C@H:1]1[C@H](Cl)OC[O:3][O:2]1>>O=C[C@@:1]1([OH:2])[C@H](Cl)OC[O:3]1
broken C1–H4, O2–O3; formed C1–O3, O2–H4
energy change -60 kcal/mol

COC(=O)C(C)/[N:1]=C/[NH2:2]>>COC(=O)C(C)[NH:1]C=[NH:2]
broken N2–H3; formed N1–H3
energy change -1 kcal/mol

CO[C:1](=[O:2])[CH:3](C)/N=[CH:4]/N>>CO[C@H:1]1[O:2][C@@H:4](N)N=[C:3]1C
broken C3–H5; formed C1–H5, O2–C4
energy change 13 kcal/mol

CC(/N=C/N)[C:3]([O:2][CH3:1])=[O:4]>>CC(/N=C/N)[C:3][OH:4].[CH2:1]=[O:2]
broken C1–H5, O2–C3; formed O4–H5
energy change 82 kcal/mol

C[C@]1([SiH3])[S:1][C@@H:2]1[OH:3]>>CC([SiH3])([SH:1])[CH:2]=[O:3]
broken S1–C2, O3–H4; formed S1–H4
energy change -5 kcal/mol

C[C@:1]1([SiH3])S[C@@H:2]1O>>C/[C:1]([SiH3])=[S+]/[CH-:2]O
broken C1–C2
energy change 38 kcal/mol